Calculated reactions, lowest barriers found (electronic energies, gas phase; products apart; closed-shell steps only)

Reactant: N=C=CCC(N)(F)Cl
Product: Cl.N=C=CCC(=N)F
Barrier: 113 ± 2 kJ/mol
Reaction energy: 56 ± 2 kJ/mol

Reactant: N=C=CCC(N)(F)Cl
Product: F.N=C=CCC(=N)Cl
Barrier: 199 ± 2 kJ/mol
Reaction energy: 65 ± 2 kJ/mol

Reactant: N=C=CCC(N)(F)Cl
Product: F.N=C=C/C=C(/N)Cl
Barrier: 221 ± 2 kJ/mol
Reaction energy: 68 ± 2 kJ/mol

---

Reactant: CCC1(C)C=NNCO1
Product: C=O.CC/C(C)=C\N=N
Barrier: 218 ± 3 kJ/mol
Reaction energy: 134 ± 3 kJ/mol

Reactant: CCC1(C)C=NNCO1
Product: CCC(C)(C=N)OC=N
Barrier: 279 ± 9 kJ/mol
Reaction energy: -53 ± 3 kJ/mol

Reactant: CCC1(C)C=NNCO1
Product: C=C(/C=N\NCO)CC
Barrier: 291 ± 3 kJ/mol
Reaction energy: 49 ± 3 kJ/mol

Reactant: CCC1(C)C=NNCO1
Product: CCC1(C)[C]NNCO1
Barrier: 336 ± 3 kJ/mol
Reaction energy: 150 ± 3 kJ/mol

Reactant: CCC1(C)C=NNCO1
Product: CC/C(C)=C/NNC=O
Barrier: 355 ± 3 kJ/mol
Reaction energy: -11 ± 3 kJ/mol

---

Reactant: CC[Si]1(C)CCC(=O)C1
Product: C=C1CC[Si](C)(CC)O1
Barrier: 194 ± 3 kJ/mol
Reaction energy: -59 ± 3 kJ/mol

Reactant: CC[Si]1(C)CCC(=O)C1
Product: CC[Si]1(C)C=C(O)CC1
Barrier: 277 ± 3 kJ/mol
Reaction energy: 23 ± 3 kJ/mol

Reactant: CC[Si]1(C)CCC(=O)C1
Product: CC[Si]1(C)CC=C(O)C1
Barrier: 285 ± 3 kJ/mol
Reaction energy: 36 ± 3 kJ/mol

Reactant: CC[Si]1(C)CCC(=O)C1
Product: CC.C[Si]1=CC(=O)CC1
Barrier: 325 ± 3 kJ/mol
Reaction energy: 177 ± 3 kJ/mol

Reactant: CC[Si]1(C)CCC(=O)C1
Product: CC[Si](C)(C=C=O)CC
Barrier: 344 ± 3 kJ/mol
Reaction energy: 42 ± 3 kJ/mol

Reactant: CC[Si]1(C)CCC(=O)C1
Product: CC[Si@]1(C)C[C@]2(O)C[C@@H]21
Barrier: 350 ± 3 kJ/mol
Reaction energy: 156 ± 3 kJ/mol

Reactant: CC[Si]1(C)CCC(=O)C1
Product: C=[Si](CC)CCC(C)=O
Barrier: 362 ± 3 kJ/mol
Reaction energy: 188 ± 3 kJ/mol

Reactant: CC[Si]1(C)CCC(=O)C1
Product: C/C=[Si](/C)CCC(C)=O
Barrier: 367 ± 3 kJ/mol
Reaction energy: 174 ± 3 kJ/mol

---

Reactant: N=C(CCO)C1=C=NNC1
Product: N=C(CC[O-])C1=CN=[NH+]C1
Barrier: 75 ± 9 kJ/mol
Reaction energy: 6 ± 9 kJ/mol

Reactant: N=C(CCO)C1=C=NNC1
Product: [NH-]/C(=C\CO)C1=CN=[NH+]C1
Barrier: 148 ± 9 kJ/mol
Reaction energy: -52 ± 9 kJ/mol

---

Reactant: CCC(OC)N(C)CS
Product: CCC(OC)[NH+](C)C[S-]
Barrier: 118 ± 3 kJ/mol
Reaction energy: 69 ± 3 kJ/mol

Reactant: CCC(OC)N(C)CS
Product: C.CCC(=O)N(C)CS
Barrier: 398 ± 3 kJ/mol
Reaction energy: -90 ± 3 kJ/mol

---

Reactant: CNOC(F)/C(C)=N\SN
Product: CNOC(F)C(C)=N.N=S
Barrier: 213 ± 3 kJ/mol
Reaction energy: 152 ± 9 kJ/mol

Reactant: CNOC(F)/C(C)=N\SN
Product: C[N-]OC(F)/C(C)=[NH+]\SN
Barrier: 242 ± 3 kJ/mol
Reaction energy: 203 ± 9 kJ/mol

Reactant: CNOC(F)/C(C)=N\SN
Product: C/C(=N/SN)C(O)F.C=N
Barrier: 248 ± 3 kJ/mol
Reaction energy: -66 ± 3 kJ/mol

Reactant: CNOC(F)/C(C)=N\SN
Product: C=C(NSN)C(F)ONC
Barrier: 300 ± 3 kJ/mol
Reaction energy: 22 ± 3 kJ/mol